Easiest reactions found, calculated (gas phase, electronic energies; reactants and products apart; closed-shell steps only)

reaction, reaction energy, barrier (kcal/mol)
CC1OCNO1.CCC(F)(Cl)Cl >> C[C@H](OCN)O[C@@H](C)C(F)(Cl)Cl  -39 ± 1  66 ± 2
B/C(=C\CCC)C(F)F >> BF.CCCC=C=CF  +8 ± 1  29 ± 1
B/C(=C\CCC)C(F)F >> CCC[C@H]1B[C@H]1C(F)F  +14 ± 1  52 ± 1
B/C(=C\CCC)C(F)F >> BC(C=C)C(F)F.C=C  +29 ± 1  58 ± 1
B/C(=C\CCC)C(F)F >> BC(=C/F)/C=C/CC.F  +13 ± 1  69 ± 1
B/C(=C\CCC)C(F)F >> BC(/C=C\CC)=C/F.F  +15 ± 1  69 ± 1
C[C@](F)(C=N)[C@H](N)CN >> C[C@@]1(F)[C@H](N)CN[C@H]1N  -10 ± 1  44 ± 1
C[C@](F)(C=N)[C@H](N)CN >> C=C(C=N)C(N)CN.F  +13 ± 1  60 ± 1
C[C@](F)(C=N)[C@H](N)CN >> C[C@@]1(F)[C@@H](CN)N[C@H]1N  +6 ± 1  63 ± 1
C[C@](F)(C=N)[C@H](N)CN >> CC(=C=N)C(N)CN.F  +21 ± 1  72 ± 1
C[C@](F)(C=N)[C@H](N)CN >> CC(F)(C=N)/C=C\N.N  +10 ± 1  76 ± 1
C=C(BC)CC.CCN1OO1 >> C=C(CC)B(C)O.CCN=O  -130 ± 1  4 ± 1